Lowest calculated barriers found (gas phase, no zero-point energy; reactants and products apart)

Reactant: C[C@@H]1C[C@H]1/C=C1\C=CC=[O+]1
Product: C[C@@H]1CC=CC2=[O+]C=C[C@H]21
Reaction energy: -14.9 ± 0.4 kcal/mol
Barrier: 30.6 ± 0.5 kcal/mol

Reactant: CO/C(C)=C(\Cl)NO
Product: C=C(OC)C(=N)Cl.O
Reaction energy: -32.9 ± 0.6 kcal/mol
Barrier: 33.9 ± 0.6 kcal/mol

Reactant: CO/C(C)=C(\Cl)NO
Product: COC(C)(O)C(=N)Cl
Reaction energy: -50.3 ± 0.6 kcal/mol
Barrier: 35.4 ± 0.6 kcal/mol

Reactant: CO/C(C)=C(\Cl)NO
Product: COC(C)=C=NO.Cl
Reaction energy: 17.8 ± 0.6 kcal/mol
Barrier: 47.5 ± 0.6 kcal/mol

Reactant: CO/C(C)=C(\Cl)NO
Product: COC(C)/C(Cl)=N/O
Reaction energy: -15.7 ± 0.6 kcal/mol
Barrier: 57.0 ± 0.6 kcal/mol

Reactant: CO/C(C)=C(\Cl)NO
Product: CC(=O)C(C)(Cl)NO
Reaction energy: -27.6 ± 0.6 kcal/mol
Barrier: 77.0 ± 2.1 kcal/mol

Reactant: C=C(N=N)[SH+][C-]1C23NC12O3
Product: C=C=NN[C@@]1(S)[C@@]23N[C@@]12O3
Reaction energy: -48.9 ± 0.7 kcal/mol
Barrier: 15.6 ± 0.7 kcal/mol

Reactant: N[C@@]1(Cl)C(=O)[C@@H]1NCO
Product: N/C(Cl)=C([O-])\C=[NH+]\CO
Reaction energy: -9.1 ± 0.6 kcal/mol
Barrier: 4.1 ± 0.6 kcal/mol

Reactant: N[C@@]1(Cl)C(=O)[C@@H]1NCO
Product: N/C(Cl)=C/NCO.[C-]#[O+]
Reaction energy: -23.2 ± 0.6 kcal/mol
Barrier: 34.3 ± 0.6 kcal/mol

Reactant: N[C@@]1(Cl)C(=O)[C@@H]1NCO
Product: C=O.N[C@H]1C(=O)[C@@]1(N)Cl
Reaction energy: 20.3 ± 0.6 kcal/mol
Barrier: 47.9 ± 0.6 kcal/mol

Reactant: C[SiH2]C1=NC1/C(F)=N\F
Product: [C-]#[N+]C([SiH2]C)/C(F)=N\F
Reaction energy: -8.6 ± 0.6 kcal/mol
Barrier: 30.0 ± 0.6 kcal/mol

Reactant: C[SiH2]C1=NC1/C(F)=N\F
Product: C[Si@@H]1C(=N)[C@@H]1/C(F)=N\F
Reaction energy: -0.5 ± 0.6 kcal/mol
Barrier: 60.7 ± 2.1 kcal/mol

Reactant: C[SiH2]C1=NC1/C(F)=N\F
Product: C[Si@@H](F)C1=N[C@@H]1C(=N)F
Reaction energy: -99.8 ± 0.6 kcal/mol
Barrier: 63.8 ± 0.7 kcal/mol

Reactant: C[SiH2]C1=NC1/C(F)=N\F
Product: C[SiH]=C=N/C=C(\F)NF
Reaction energy: 25.1 ± 0.7 kcal/mol
Barrier: 66.8 ± 0.7 kcal/mol

Reactant: CNPC(C)=O.FCC1NS1
Product: CNPSNC(CF)C(C)=O
Reaction energy: -32.9 ± 0.8 kcal/mol
Barrier: 45.7 ± 1.1 kcal/mol

Reactant: C1OC2=C1S2.CNC(C)(N)N
Product: C/N=C(\C)N.[NH3+]C12OC[C-]1S2
Reaction energy: -15.6 ± 0.8 kcal/mol
Barrier: 53.8 ± 0.8 kcal/mol

Reactant: PSB1C=CCC[SiH2]1
Product: PSB1[C@H]2CC[SiH2][C@@H]12
Reaction energy: 11.9 ± 0.6 kcal/mol
Barrier: 52.1 ± 0.6 kcal/mol

Reactant: PSB1C=CCC[SiH2]1
Product: C#CCC[SiH2]BSP
Reaction energy: 44.2 ± 0.6 kcal/mol
Barrier: 86.9 ± 0.6 kcal/mol